Easiest calculated reactions found for O=C(Cl)CCCO, by partner (gas phase, no zero-point energy; reactants and products apart; closed-shell steps only; from a machine-learned potential, ±3 kJ/mol)

barrier and reaction energy in kJ/mol
formic acid → O=COC(O)(Cl)CCCO   69   -3
boron trifluoride → Cl.F[B-](F)(F)OC1=[O+]CCC1   81   -52
formonitrile oxide → OCCCC1(Cl)OC=NO1   83   -123
hydroxylamine → Cl.NOC(=O)CCCO   88   -46
hydrogen fluoride → Cl.O=C(F)CCCO   94   -15
phosphaethene → O=C(CCCO)CPCl   107   -153
hydrogen cyanide → OC1(Cl)CCCOC=N1   173   -35
2-methoxybutadiene → C=C=C(COC(Cl)CCCO)OC   273   91
nitrone → C=NO.COCCCC(=O)Cl   290   -9